Computed activation energies (electronic energies, gas phase; relative to separate molecules; closed-shell steps only; from a machine-learned potential)

Reactions of CN[C@H]1CN[C@@H]1S

| product | barrier (kcal/mol) |
|---|---|
| CNC(C=S)CN | 52.8 ± 0.5 |
| C=N.CN/C=C\S | 59.6 ± 2.1 |
| C=CNC.N=CS | 64.8 ± 2.1 |

---

Reactions of C=CCSC1CO1

| product | barrier (kcal/mol) |
|---|---|
| C=CC.S=C1CO1 | 47.6 ± 0.5 |
| CC1CSC(=O)C1 | 49.3 ± 0.5 |
| C=CC/[S+]=C/C[O-] | 52.0 ± 2.1 |
| C=CCSCC=O | 52.1 ± 2.1 |
| C=CCOCC=S | 55.9 ± 0.5 |
| C=CCCOC=S | 57.2 ± 0.6 |
| OCC1C=CCS1 | 68.2 ± 0.5 |

---

Reactions of C=C=C1C[Si](S)(Cl)C(=O)C1=N

| product | barrier (kcal/mol) |
|---|---|
| C=C=C1C[Si]([S-])(Cl)C(=[OH+])C1=N | 22.6 ± 0.8 |
| CC#CC[Si](S)(Cl)C(=O)C#N | 41.9 ± 0.8 |
| C#CC1=C(N)C(=O)[Si](S)(Cl)C1 | 50.0 ± 0.8 |
| C=C=C(C[Si](=S)Cl)C(=N)C=O | 53.1 ± 0.8 |
| C=C=CC[Si](S)(Cl)C(=O)C#N | 95.6 ± 0.8 |

---

Reactions of C[C@@]12CC[C@]1(N)CC2

| product | barrier (kcal/mol) |
|---|---|
| CC1CCC(=N)CC1 | 73.3 ± 0.6 |
| CCC1(C)CCC1=N | 86.7 ± 0.6 |

---

Reactions of CO/C(C)=C(\Br)N(N)S

| product | barrier (kcal/mol) |
|---|---|
| C=C(OC)/C(Br)=N/N.S | 24.1 ± 0.6 |
| CO/C(C)=C(\Br)N([NH3+])[S-] | 33.0 ± 0.6 |
| COC(C)/C(Br)=[N+](/N)[S-] | 35.5 ± 0.6 |

---

Reactions of CS/C(S)=N/Cl.OC(S)C#CP

| product | barrier (kcal/mol) |
|---|---|
| CSC(=S)N(Cl)/C(=C/P)C(O)S | 26.8 ± 0.8 |
| CS[C@H](S)N(Cl)C(=C=P)[C@H](O)S | 41.1 ± 0.8 |
| CS/C(=N/Cl)S[C@H](C#[PH2])[C@H](O)S | 47.4 ± 2.2 |